Calculated start, saddle point and product (electronic energies, gas phase; ±0.03 eV)

CNC([SiH3])(CO)N(C)C → C=C(NC)N(C)C.O[SiH3]

Reactant (Å):
C 0.7 2.0 1.3
N 0.5 1.2 0.0
C -0.2 -0.1 0.1
Si 0.4 -1.1 1.7
C -1.7 0.2 0.3
O -2.3 -1.1 0.6
N 0.1 -0.9 -1.1
C 1.5 -1.3 -1.2
C -0.3 -0.2 -2.3
H 1.1 3.0 1.0
H 1.4 1.5 1.9
H -0.2 2.2 1.8
H 0.1 1.8 -0.7
H 1.8 -0.9 1.9
H -0.4 -0.6 2.8
H 0.1 -2.5 1.5
H -1.8 0.9 1.1
H -2.1 0.6 -0.6
H -3.2 -0.9 1.0
H 1.6 -1.9 -2.0
H 1.7 -1.9 -0.3
H 2.2 -0.5 -1.2
H -0.2 -1.0 -3.1
H -1.4 0.0 -2.3
H 0.3 0.6 -2.5

Transition state (Å), 1.85 eV above it:
C 0.5 2.0 1.4
N 0.6 1.2 0.1
C -0.2 0.1 -0.1
Si -0.1 -1.2 1.7
C -1.6 0.1 0.1
O -1.7 -1.4 1.1
N 0.1 -0.6 -1.3
C 1.4 -1.2 -1.3
C -0.2 0.2 -2.5
H 1.1 2.9 1.3
H 1.0 1.4 2.2
H -0.5 2.3 1.7
H 0.5 1.9 -0.6
H 1.4 -1.2 1.5
H -0.3 -0.3 2.8
H -0.1 -2.6 2.3
H -2.0 0.9 0.8
H -2.3 -0.2 -0.6
H -2.4 -1.8 1.7
H 1.5 -1.7 -2.3
H 1.6 -1.9 -0.5
H 2.2 -0.4 -1.3
H -0.1 -0.5 -3.4
H -1.2 0.6 -2.5
H 0.6 1.0 -2.6

Product (Å), at -1.28 eV:
C 0.7 1.8 1.7
N 1.0 0.8 0.7
C 0.1 0.6 -0.3
Si -0.9 -2.1 1.8
C -1.2 1.1 -0.2
O -2.5 -2.7 1.6
N 0.5 -0.2 -1.3
C 1.9 0.1 -1.8
C -0.4 -0.4 -2.4
H 1.5 1.9 2.4
H -0.2 1.5 2.4
H 0.4 2.8 1.3
H 1.9 0.9 0.4
H -0.4 -2.1 0.4
H -0.9 -0.8 2.4
H -0.1 -3.0 2.7
H -1.5 1.6 0.6
H -1.9 0.9 -1.0
H -3.0 -2.8 2.4
H 2.1 -0.5 -2.7
H 2.6 -0.1 -1.0
H 2.0 1.1 -2.1
H 0.1 -1.1 -3.1
H -1.3 -0.8 -2.0
H -0.6 0.5 -3.0

Changing bonds at start, saddle and product (Å; atoms numbered as listed): C3-Si4 1.92, 2.24, 3.61; C5-O6 1.42, 1.84, 4.41; Si4-O6 2.88, 1.78, 1.65